Calculated reaction path (electronic energies, gas phase; from a machine-learned potential, ±0.7 kcal/mol)

C[C@]1(N)CCC(=S)[C@H]([SiH3])O1 → CC(=N)CCC(=S)C(O)[SiH3]

Reactant (Å):
C -0.10 2.32 0.78
C -0.31 0.82 0.88
N -1.40 0.55 1.77
C 0.95 0.09 1.39
C 1.73 -0.54 0.24
C 0.82 -1.55 -0.39
S 1.20 -3.11 -0.61
C -0.52 -0.97 -0.74
Si -0.87 -1.14 -2.60
O -0.58 0.42 -0.49
H 0.75 2.53 0.13
H -0.98 2.78 0.35
H 0.08 2.73 1.77
H -2.25 0.97 1.43
H -1.56 -0.44 1.88
H 0.66 -0.69 2.10
H 1.57 0.80 1.94
H 1.98 0.23 -0.50
H 2.65 -1.01 0.58
H -1.30 -1.52 -0.19
H -1.03 -2.55 -2.97
H 0.27 -0.54 -3.32
H -2.10 -0.39 -2.89

Transition state (Å), 48 kcal/mol above it:
C 0.58 2.50 0.67
C -0.06 1.27 1.20
N -1.28 1.31 1.64
C 0.78 0.06 1.43
C 1.34 -0.59 0.15
C 0.56 -1.82 -0.25
S 1.27 -3.28 -0.37
C -0.87 -1.55 -0.56
Si -0.99 -1.38 -2.46
O -1.34 -0.34 -0.09
H 1.22 2.24 -0.17
H -0.15 3.24 0.36
H 1.22 2.92 1.45
H -1.83 2.14 1.46
H -1.75 0.39 1.51
H 0.21 -0.67 2.01
H 1.61 0.40 2.06
H 1.30 0.12 -0.68
H 2.38 -0.88 0.30
H -1.47 -2.43 -0.27
H -0.58 -2.59 -3.21
H -0.10 -0.26 -2.84
H -2.38 -1.03 -2.79

Product (Å), at 11 kcal/mol:
C 0.86 2.63 1.93
C 0.50 1.68 0.82
N -0.32 1.94 -0.12
C 1.15 0.32 0.90
C 1.13 -0.49 -0.42
C 0.40 -1.79 -0.30
S 1.17 -3.23 -0.28
C -1.10 -1.73 -0.30
Si -1.74 -1.93 -2.09
O -1.66 -0.55 0.26
H 1.93 2.86 1.89
H 0.29 3.55 1.87
H 0.68 2.15 2.89
H -0.70 2.88 -0.02
H -1.33 0.24 -0.19
H 0.64 -0.22 1.69
H 2.18 0.45 1.24
H 0.65 0.12 -1.19
H 2.15 -0.70 -0.73
H -1.49 -2.57 0.28
H -1.21 -3.16 -2.71
H -1.31 -0.74 -2.85
H -3.21 -1.97 -2.04

Changing bonds at start, saddle and product (Å; atoms numbered as listed): C2-O10 1.45, 2.42, 3.16; N3-H15 1.01, 1.04, 1.98; O10-H15 2.71, 1.80, 0.97


CP1CCC(=O)C1(C)Cl → C=C1C(=O)CCP1C.Cl (loss of hydrogen chloride)

Reactant (Å):
C 0.28 0.74 2.26
P 0.73 0.79 0.49
C -0.72 1.64 -0.31
C -0.82 0.97 -1.69
C -0.25 -0.43 -1.62
O -0.08 -1.15 -2.58
C 0.14 -0.84 -0.19
C 1.13 -1.97 -0.14
Cl -1.43 -1.39 0.52
H -0.77 0.48 2.41
H 0.47 1.72 2.69
H 0.91 0.02 2.77
H -0.55 2.71 -0.38
H -1.61 1.46 0.28
H -0.25 1.51 -2.44
H -1.85 0.92 -2.04
H 0.75 -2.83 -0.69
H 1.32 -2.27 0.89
H 2.07 -1.66 -0.59

Transition state (Å), 44 kcal/mol above it:
C 0.39 0.50 2.27
P 0.72 0.91 0.54
C -0.76 1.61 -0.29
C -0.61 1.14 -1.74
C 0.10 -0.20 -1.76
O 0.18 -0.95 -2.70
C 0.73 -0.53 -0.41
C 1.02 -1.87 -0.09
Cl -1.91 -1.49 0.52
H -0.55 -0.05 2.30
H 0.34 1.42 2.85
H 1.20 -0.11 2.66
H -0.80 2.69 -0.20
H -1.63 1.14 0.18
H -0.02 1.84 -2.33
H -1.58 1.02 -2.23
H -0.16 -2.04 0.19
H 1.58 -2.07 0.81
H 1.22 -2.52 -0.94

Product (Å), at 13 kcal/mol:
C 0.34 0.46 2.21
P 0.94 1.04 0.57
C -0.62 1.64 -0.25
C -0.50 1.16 -1.70
C 0.05 -0.25 -1.67
O -0.15 -1.09 -2.51
C 0.87 -0.48 -0.42
C 1.43 -1.68 -0.20
Cl -2.36 -1.92 0.50
H -0.57 -0.14 2.12
H 0.15 1.33 2.84
H 1.11 -0.13 2.69
H -0.70 2.72 -0.18
H -1.49 1.19 0.23
H 0.22 1.78 -2.24
H -1.44 1.18 -2.24
H -1.14 -2.05 0.13
H 2.02 -1.88 0.69
H 1.31 -2.47 -0.93

Bond lengths, start to saddle to product (Å; atoms in order): C7-Cl9 1.82, 2.97, 3.66; C8-H17 1.09, 1.22, 2.62; Cl9-H17 2.89, 1.86, 1.28


CC(=O)N/C(C)=C\C(F)(F)F → CC(=O)/N=C(\C)CC(F)(F)F ([1,3] hydrogen shift)

Reactant (Å):
C 0.64 -0.49 -1.71
C 0.75 -0.01 -0.46
C 2.09 0.43 0.05
C -0.55 -0.99 -2.43
F -1.69 -0.99 -1.70
F -0.81 -0.25 -3.52
F -0.38 -2.25 -2.86
N -0.34 0.08 0.40
C -0.37 0.53 1.71
C -1.76 0.49 2.31
O 0.60 0.91 2.32
H 1.54 -0.53 -2.32
H 2.39 -0.15 0.91
H 2.05 1.47 0.37
H 2.82 0.32 -0.75
H -1.23 -0.22 0.03
H -2.22 -0.48 2.17
H -2.39 1.24 1.83
H -1.68 0.72 3.37

Transition state (Å), 66 kcal/mol above it:
C 0.26 0.16 -1.78
C 0.75 0.26 -0.42
C 2.09 -0.07 0.13
C -0.44 -1.11 -2.10
F -1.36 -1.47 -1.18
F -1.06 -1.04 -3.28
F 0.40 -2.17 -2.19
N -0.28 0.71 0.26
C -0.42 0.71 1.68
C -1.85 0.62 2.12
O 0.53 0.80 2.41
H 0.97 0.37 -2.58
H 1.98 -0.85 0.89
H 2.52 0.78 0.64
H 2.74 -0.43 -0.66
H -0.81 0.81 -0.89
H -2.22 -0.38 1.91
H -2.46 1.32 1.57
H -1.91 0.81 3.19

Product (Å), at 3 kcal/mol:
C 0.17 0.48 -1.80
C 0.38 0.38 -0.31
C 1.61 -0.36 0.16
C -0.53 -0.72 -2.38
F -1.72 -0.92 -1.83
F -0.71 -0.57 -3.69
F 0.18 -1.85 -2.21
N -0.48 0.94 0.44
C -0.34 0.94 1.84
C -1.32 0.04 2.54
O 0.45 1.66 2.41
H 1.12 0.58 -2.32
H 1.62 -0.48 1.24
H 2.49 0.21 -0.13
H 1.67 -1.33 -0.32
H -0.45 1.35 -2.01
H -1.16 -0.99 2.23
H -2.33 0.31 2.25
H -1.20 0.14 3.61

Bond lengths, start to saddle to product (Å; atoms in order): N8-H16 1.00, 1.27, 2.48; C1-H16 2.57, 1.53, 1.09